Loss of methane, calculated (gas phase, electronic energies; closed-shell steps only)

barrier in kJ/mol
- CC1(C)C[OH+]1 → C.CC1=[O+]C1: 268 ± 1
- CC1C[OH+]1 → C.C1=[O+]C1: 271 ± 1
- CC1(B(O)O)C[OH+]1 → C.OB(O)C1=[O+]C1: 272 ± 2
- CC=C=C(N)SC → C.CC#CC(N)=S: 277 ± 9
- CCC(Cl)/C(C)=C/SC → C.C=C(C=S)C(Cl)CC: 297 ± 3
- C=C(N)[BH2-][OH+]C(C)N → C.C=C(N)[BH2-]OC=[NH2+]: 314 ± 2
- C[C@H](CP)[C@](C)(N)O → C.CC(CP)C(N)=O: 316 ± 2
- CC(C)(O)OCNN → C.CC(=O)OCNN: 330 ± 2
- CC1CCC(O)=C1N → C.NC1=CCC=C1O: 333 ± 2
- CCCOC(C)([SiH3])S → C.CCCOC([SiH3])=S: 340 ± 9
- CC(C)(O)C(CO)C1=CC1 → C.CC(=O)C(CO)C1=CC1: 377 ± 2
- C/C(=C/[C@H](N)[C@H](C)O)[C@H](C)O → C.C/C(=C/[C@H](N)C=O)[C@H](C)O: 377 ± 3
- C[C@H](O)CCSC[C@H](C)S → C.CC(S)CSCCC=O: 384 ± 3
- C[C@H](O)[C@]([SiH3])(Br)[C@H](N)CN → C.NC[C@@H](N)[C@@]([SiH3])(Br)C=O: 388 ± 3
- CC[C@]1(C)[C@@H](NC)[C@@]1(C)O → C.CC[C@@]1(C)C(=O)[C@@H]1NC: 407 ± 3